Computed reactions, easiest found (gas phase, no zero-point energy; reactants and products apart; closed-shell steps only; from a machine-learned potential)

reactant: C#CO.C=C/C=C/OC
product: CO/C=C/C(C)C=C=O
barrier: 65 ± 2 kJ/mol
reaction energy: -221 ± 2 kJ/mol

reactant: C#CO.C=C/C=C/OC
product: COC1C=CCC(O)=C1
barrier: 100 ± 2 kJ/mol
reaction energy: -278 ± 2 kJ/mol

reactant: C#CO.C=C/C=C/OC
product: COC1C=CCC=C1O
barrier: 105 ± 2 kJ/mol
reaction energy: -278 ± 2 kJ/mol


reactant: C#CCC#C.Cl
product: C#CCC(=C)Cl
barrier: 172 ± 2 kJ/mol
reaction energy: -140 ± 2 kJ/mol

reactant: C#CCC#C.Cl
product: C=C1C/C1=C/Cl
barrier: 181 ± 2 kJ/mol
reaction energy: -84 ± 2 kJ/mol

reactant: C#CCC#C.Cl
product: C#CC/C=C/Cl
barrier: 194 ± 2 kJ/mol
reaction energy: -133 ± 2 kJ/mol


reactant: BC.C#Cc1ccc(Cl)cc1
product: C=C(BC)c1ccc(Cl)cc1
barrier: 2 ± 3 kJ/mol
reaction energy: -207 ± 3 kJ/mol

reactant: BC.C#Cc1ccc(Cl)cc1
product: C#CC1=CCC(Cl)=CC1BC
barrier: 171 ± 3 kJ/mol
reaction energy: -9 ± 3 kJ/mol


reactant: CC(=O)NC(=O)CCC(=O)C1CC1
product: C=CCC(=O)CCC(=O)NC(C)=O
barrier: 276 ± 9 kJ/mol
reaction energy: -4 ± 4 kJ/mol

reactant: CC(=O)NC(=O)CCC(=O)C1CC1
product: C.O=C=NC(=O)CCC(=O)C1CC1
barrier: 357 ± 4 kJ/mol
reaction energy: 59 ± 4 kJ/mol

reactant: CC(=O)NC(=O)CCC(=O)C1CC1
product: CC(=O)N=C=O.CCC(=O)C1CC1
barrier: 362 ± 4 kJ/mol
reaction energy: 73 ± 4 kJ/mol


reactant: C#CN.C=[O+][O-]
product: N=C=CCOO
barrier: -13 ± 2 kJ/mol
reaction energy: -273 ± 2 kJ/mol

reactant: C#CN.C=[O+][O-]
product: C#CNCOO
barrier: -13 ± 2 kJ/mol
reaction energy: -206 ± 2 kJ/mol

reactant: C#CN.C=[O+][O-]
product: NC1=CCOO1
barrier: -7 ± 2 kJ/mol
reaction energy: -351 ± 2 kJ/mol

reactant: C#CN.C=[O+][O-]
product: NC1=COOC1
barrier: 14 ± 2 kJ/mol
reaction energy: -325 ± 2 kJ/mol

reactant: C#CN.C=[O+][O-]
product: C=O.[NH2+]=C=C[O-]
barrier: 98 ± 9 kJ/mol
reaction energy: -356 ± 2 kJ/mol


reactant: C#CCF.C=P(C)(C)C
product: CP1(C)(C)C=C(CF)C1
barrier: 72 ± 3 kJ/mol
reaction energy: -127 ± 3 kJ/mol